Calculated reactions, lowest barriers found (gas phase, no zero-point energy; products apart)

C[C@H](Br)S[C@H](C)C=O

| product | reaction energy (kcal/mol) | barrier (kcal/mol) |
|---|---|---|
| Br.C=CSC(C)C=O | 22 ± 1 | 44 ± 1 |
| C=CC=O.CC(S)Br | 25 ± 1 | 67 ± 2 |
| C/C(=C/O)SC(C)Br | 5 ± 1 | 73 ± 1 |
| CC(Br)C=O.CC=S | 23 ± 1 | 75 ± 1 |